Calculated relative energies of isomers, kJ/mol (electronic energies, gas phase; best shapes found; ±2 kJ/mol)

C[C@@H]1C[C@@H](C)N(C)C(C)(C)C1 < C=C(C)C[C@H](C)C[C@@H](C)NC < C=CCC(C)CC(C)(C)NC
0, 61, 78

C=CC(=O)OC=S < CC(=C=O)OC=S < O=C1CC1OC=S < O=CSOC1=CC1
0, 110, 165, 280